Partners for N#CCc1ccc(F)cc1: lowest computed barriers found (gas phase, no zero-point energy; relative to separate molecules; closed-shell steps only; machine-learned potential)

| partner | products | barrier (kcal/mol) | reaction energy (kcal/mol) |
|---|---|---|---|
| ethanol | CCOC(=N)Cc1ccc(F)cc1 | 51.8 ± 0.9 | -14.5 ± 0.9 |
| phosphaethene | CPC1C=C(F)C=C/C1=C/C#N | 23.9 ± 0.8 | -5.5 ± 0.8 |
| 2-methoxybutadiene | CO/C(C)=C/CC(C#N)c1ccc(F)cc1 | 40.5 ± 2.3 | -24.2 ± 1.1 |
| hydrogen sulfide | N=C(S)Cc1ccc(F)cc1 | 48.6 ± 0.8 | -7.2 ± 0.8 |
| hydrazine | N=C(Cc1ccc(F)cc1)NN | 55.5 ± 0.8 | -17.1 ± 0.8 |
| water | N=C(O)Cc1ccc(F)cc1 | 56.3 ± 0.8 | -10.8 ± 0.8 |
| methyl vinyl ether | CO[C@H]1C[C@@]2(F)C=C[C@]1(CC#N)C=C2 | 38.0 ± 1.0 | -0.2 ± 1.0 |
| hydrogen fluoride | N=C(F)Cc1ccc(F)cc1 | 46.2 ± 0.8 | -4.3 ± 0.8 |
| furan | N#CC[C@]12C=CC(F)=C[C@H]1[C@@H]1C=C[C@H]2O1 | 39.2 ± 1.1 | 19.7 ± 1.1 |
| nitrone | CN1CN=C(Cc2ccc(F)cc2)O1 | 12.9 ± 1.0 | -24.7 ± 1.0 |
| 1-methoxybutadiene | C=CC[C@H](OC)[C@H]1C=C(F)C=C/C1=C/C#N | 42.4 ± 1.1 | 7.6 ± 1.1 |